Lowest calculated barriers found (gas phase, no zero-point energy; machine-learned potential)

reaction, barrier, reaction energy (kcal/mol)
Cc1ccc(/C=[O+]\[O-])cc1 -> CC1=CC2OOC=C2C=C1 | 23.6 ± 0.4 | +1.1 ± 0.4
Cc1ccc(/C=[O+]\[O-])cc1 -> CC1=C[C@@H]2O[C@]2(C=O)C=C1 | 56.6 ± 2.1 | -46.6 ± 0.4
CC(C)(C)/C=[O+]/[O-] -> CC(C)(C)C1OO1 | 16.4 ± 0.4 | -26.7 ± 0.3
CC(C)(C)/C=[O+]/[O-] -> CC1(C)CC1OO | 35.7 ± 0.4 | -16.4 ± 0.3